Calculated reactions, lowest barriers found (gas phase, no zero-point energy; reactants and products apart; closed-shell steps only)

**FC[C@@H]1NC[C@H](Br)/C(=N\F)S1**

| product | barrier (kJ/mol) | reaction energy (kJ/mol) | kind |
|---|---|---|---|
| FC[C@@H]1NC[C@H](Br)C(=S)N1F | 150 ± 3 | +33 ± 3 | [1,3] shift of a group |
| FC/C=N\CC(Br)C(=S)NF | 197 ± 3 | +83 ± 3 |  |
| FC[C@@H]1NC[C@H](Br)C(F)=NS1 | 237 ± 3 | -121 ± 3 |  |
| C=C1NCC(Br)/C(=N\F)S1.F | 309 ± 3 | +41 ± 3 | loss of hydrogen fluoride |
| N#CS[C@H](CF)NC[C@@H](F)Br | 385 ± 3 | -121 ± 3 |  |

---

**C=C(OC)PBr.O=C(F)C(=O)CCN=S**

| product | barrier (kJ/mol) | reaction energy (kJ/mol) | kind |
|---|---|---|---|
| CO/C(CC(O)(CCN=S)C(=O)F)=P\Br | 87 ± 9 | -90 ± 9 | addition |

---

**COCOC(N)(F)C=O**

| product | barrier (kJ/mol) | reaction energy (kJ/mol) | kind |
|---|---|---|---|
| COCOC(=N)C=O.F | 154 ± 3 | +32 ± 3 | loss of hydrogen fluoride |
| COCO[C]N.F.[C-]#[O+] | 198 ± 3 | +139 ± 3 |  |
| COCO.N=C(F)C=O | 251 ± 3 | +69 ± 3 |  |
| COCO[C@@]1(F)N[C@@H]1O | 259 ± 3 | +99 ± 3 |  |
| CO[C@@H]1OCO[C@@]1(N)F | 260 ± 3 | -46 ± 3 |  |
| COCO.N[C]F.[C-]#[O+] | 316 ± 3 | +176 ± 3 |  |

---

**CCSCOC(C)N**

| product | barrier (kJ/mol) | reaction energy (kJ/mol) | kind |
|---|---|---|---|
| CC=N.CCSCO | 219 ± 2 | +60 ± 2 |  |
| C=CN.CCSCO | 238 ± 2 | +73 ± 2 |  |
| C=COCSCC.N | 315 ± 2 | +92 ± 2 | loss of ammonia |
| C.CCSCOC=N | 378 ± 2 | +41 ± 2 | loss of methane |
| CCCSOC(C)N | 394 ± 2 | +17 ± 2 |  |

---

**C#C/C(=N/N)C(O)=S**

| product | barrier (kJ/mol) | reaction energy (kJ/mol) | kind |
|---|---|---|---|
| C#C/C(N=N)=C(\O)S | 67 ± 2 | +66 ± 2 | [1,5] hydrogen shift |
| C#C/C(=N/N)C(=O)S | 118 ± 2 | -16 ± 2 | [1,3] hydrogen shift |
| C=C=C(N=N)C(=O)S | 190 ± 2 | +28 ± 2 |  |
| C#CC(=C=S)N=N.O | 200 ± 2 | +159 ± 2 | loss of water |

---

**OC1C[SiH2]C1=C=S**

| product | barrier (kJ/mol) | reaction energy (kJ/mol) | kind |
|---|---|---|---|
| [OH+]=CC[SiH2]C#C[S-] | 83 ± 2 | +81 ± 2 | ring opening |
| O[SiH2]CC=C=C=S | 171 ± 2 | -90 ± 2 |  |
| C[SiH2]C(=C=S)C=O | 323 ± 2 | -84 ± 2 |  |

---

**COCNC=O**

| product | barrier (kJ/mol) | reaction energy (kJ/mol) | kind |
|---|---|---|---|
| COC/N=C/O | 202 ± 2 | +53 ± 2 | [1,3] hydrogen shift |
| C=NC=O.CO | 236 ± 2 | +126 ± 2 | loss of methanol |
| COCOC=N | 259 ± 2 | +65 ± 2 | [1,3] shift of a group |
| C=O.CNC=O | 334 ± 2 | +55 ± 2 | loss of formaldehyde |
| C=O.COC=N | 360 ± 2 | +122 ± 2 | loss of formaldehyde |
| OC1COCN1 | 362 ± 2 | +27 ± 2 |  |
| COC.N=C=O | 388 ± 2 | +50 ± 2 | loss of isocyanic acid |

---

**C=CC(=C=NOC)N(C)C**

| product | barrier (kJ/mol) | reaction energy (kJ/mol) | kind |
|---|---|---|---|
| C=CC(C#N)N(C)C.C=O | 48 ± 3 | -180 ± 3 | loss of formaldehyde |
| CO/N=C1/CC=C1N(C)C | 119 ± 3 | -53 ± 3 | ring closure (ring of 4) |

---

**C=C(N)NSC(=O)NCC**

| product | barrier (kJ/mol) | reaction energy (kJ/mol) | kind |
|---|---|---|---|
| C=C([NH3+])N=S=C([O-])NCC | 200 ± 3 | +132 ± 3 | [1,3] hydrogen shift |
| CCNC(=O)S/N=C(/C)N | 208 ± 3 | -66 ± 3 | [1,3] hydrogen shift |
| C=C1NSC(O)(NCC)N1 | 231 ± 3 | +78 ± 3 |  |
| C=C([NH-])[NH2+]SC(=O)NCC | 242 ± 3 | +181 ± 3 | [1,3] hydrogen shift |
| C=C(N)NS.CCN=C=O | 250 ± 3 | +98 ± 3 |  |
| C=C.C=C(N)NSC(=N)O | 279 ± 3 | +153 ± 3 | loss of ethylene |
| C=C.C=C(N)NSC(N)=O | 359 ± 3 | +93 ± 3 | loss of ethylene |

---

**CC1(C(=O)O)OCNCN1N**

| product | barrier (kJ/mol) | reaction energy (kJ/mol) | kind |
|---|---|---|---|
| C=NCN(N)C(C)(O)C(=O)O | 226 ± 3 | +39 ± 3 |  |
| C[C@@]1([C@@H]([O-])O)OC=[NH+]CN1N | 263 ± 3 | +235 ± 3 | [1,4] hydrogen shift |
| C=NCOC(C)(NN)C(=O)O | 271 ± 3 | +70 ± 3 |  |
| CC12OCN(CN1N)C2(O)O | 272 ± 3 | +64 ± 3 |  |
| CC1=NCNCO1.NC(=O)O | 284 ± 3 | -120 ± 3 |  |

---

**C=C/C(=N/O)C(=C)OC**

| product | barrier (kJ/mol) | reaction energy (kJ/mol) | kind |
|---|---|---|---|
| C=C/C(N=O)=C(/C)OC | 124 ± 3 | +40 ± 3 | [1,5] hydrogen shift |
| C=C=C(C=C)N=O.CO | 244 ± 3 | +201 ± 3 | loss of methanol |
| C=C=C(C=C)NO.C=O | 298 ± 3 | +167 ± 3 | loss of formaldehyde |

---

**C[C@@H]1CSCO[C@@H]1F**

| product | barrier (kJ/mol) | reaction energy (kJ/mol) | kind |
|---|---|---|---|
| [CH2-][SH+]CC(C)C(=O)F | 280 ± 2 | +207 ± 2 |  |
| C=C(C)C(F)OCS | 349 ± 2 | +80 ± 2 |  |
| CC[C@@H]1SCO[C@@H]1F | 414 ± 2 | +9 ± 2 |  |
| CC(CF)CSC=O | 418 ± 9 | +5 ± 2 |  |
| CCC1(F)CSCO1 | 542 ± 9 | -9 ± 2 |  |